Calculated relative energies of isomers, kcal/mol (electronic energies, gas phase; best shapes found; from a machine-learned potential, ±0.6 kcal/mol)

| isomer | energy |
|---|---|
| C=C1CCC(C(C)C)O1 | 0 |
| C=CC(=C)OCC(C)C | 18 |
| CC(C)CCC1CC1=O | 26 |

| isomer | energy |
|---|---|
| CCC(S)CSC=O | 0 |
| CCC(S)(C=O)CS | 7 |
| CC[C@]1(S)CS[C@H]1O | 10 |
| CCC(=S)C(O)SC | 11 |

| isomer | energy |
|---|---|
| C/C=C/C=C/NNC | 0 |
| C/C=C\C=C/NNC | 2 |
| CNN[C@H]1C=C[C@@H]1C | 16 |
| CNN1[C@@H]2[C@@H](C)C[C@@H]21 | 23 |

| isomer | energy |
|---|---|
| CC1(C)CCC(=O)CO1 | 0 |
| CCC1(C)CC(=O)CO1 | 0 |
| C[C@H]1[C@@H](C=O)OC1(C)C | 21 |
| CCC(C)(C)OC=C=O | 32 |

| isomer | energy |
|---|---|
| O=C=NNC=O | 0 |
| Oc1n[nH+][c-]o1 | 23 |
| O=C1OC2NN12 | 43 |

| isomer | energy |
|---|---|
| NN1[C@H](CCl)CC(=O)[C@H]1F | 0 |
| N/N=C/C(Cl)C/C(O)=C/F | 19 |
| C=C(O)C(F)N(N)/C=C/Cl | 28 |